Computed reactions, easiest found (gas phase, electronic energies; relative to separate molecules; ±4 kJ/mol)

reaction, reaction energy, barrier (kJ/mol)
B.FC(F)(F)c1ccc(CS)cc1 -> [BH3-][SH+]Cc1ccc(C(F)(F)F)cc1 | -88 | 2
B.FC(F)(F)c1ccc(CS)cc1 -> B[C@H]1C=C(CS)C=C[C@@H]1C(F)(F)F | -18 | 54
B.FC(F)(F)c1ccc(CS)cc1 -> BC1C=C(C(F)(F)F)CC=C1CS | -10 | 149
B.FC(F)(F)c1ccc(CS)cc1 -> B[C@@]1(C(F)(F)F)C=C[C@H](CS)C=C1 | -4 | 153
B.FC(F)(F)c1ccc(CS)cc1 -> BC1C=C(CS)CC=C1C(F)(F)F | -16 | 158
B.FC(F)(F)c1ccc(CS)cc1 -> B[C@@]1(CS)C=C[C@H](C(F)(F)F)C=C1 | -2 | 173